Calculated reaction energies (gas phase, electronic energies; products apart; ±0.02 eV)

{
 "reactant": "CCN(C)C1=CCC1",
 "reactions_ev": [
  {
   "product": "C=CC(=C)N(C)CC",
   "reaction_energy": -0.23,
   "type": "ring opening"
  },
  {
   "product": "C=C.CNC1=CCC1",
   "reaction_energy": 0.96,
   "type": "loss of ethylene"
  },
  {
   "product": "CC[N+]1(C)[C-]=CCC1",
   "reaction_energy": 1.45,
   "type": "[1,2] shift of a group"
  }
 ]
}